Computed activation energies (gas phase, electronic energies; relative to separate molecules; machine-learned potential, ±0.03 eV)

Reactions of CC(C)=C1BC1.OC(S)C#CP
- CC(C)(C(=C=P)[C@H](O)S)[C@@H]1BC1: barrier 0.97 eV  (addition)
- B=C(C)C(C)(C)SC(O)C#CP: barrier 1.62 eV

Reactions of C=C(NOC/N=N/C)C(C)N
- C/N=N/C=O.CC(=N)C(C)N: barrier 1.30 eV

Reactions of C[C@H]1N[C@H]1C(Cl)=C=O
- CC1C=C(Cl)C(=O)N1: barrier 1.26 eV  ([1,3] shift of a group)
- CC1NC=C(Cl)C1=O: barrier 1.90 eV  ([1,3] shift of a group)
- C=CN/C=C(/Cl)C=O: barrier 1.96 eV
- C=CN/C=C(\Cl)C=O: barrier 2.33 eV
- O=C1C[C@H]2N[C@H]2[C@@H]1Cl: barrier 2.75 eV
- CC/N=C/C(Cl)=C=O: barrier 2.97 eV
- OC1=C(Cl)[C@@H]2N[C@@H]2C1: barrier 3.26 eV
- CC1C=N1.O=C=CCl: barrier 3.92 eV

Reactions of CNOCC(=C=O)C(N)O
- CNOCC#CO.NC=O: barrier 1.67 eV
- CNOCC(=C=O)C=O.N: barrier 1.84 eV  (loss of ammonia)
- CNOCC(=C=O)C=N.O: barrier 2.20 eV  (loss of water)
- C=N.NC(O)C(=C=O)CO: barrier 2.56 eV